Isomers, calculated energies in kJ/mol (electronic energies, gas phase; best shapes found; from a machine-learned potential, ±2 kJ/mol)

CCC1CCNCO1  0
C=NCOC(C)CC  76
C=NCOCC(C)C  80

---

NCCO[SiH2]N  0
N[SiH2]NCCO  44
NCCON[SiH3]  350